Computed reactions, easiest found (gas phase, electronic energies; relative to separate molecules; ±3 kJ/mol)

**C=C=CB(O)O.O=[O+][O-]**
  C=C1OOOC1B(O)O   barrier 25 kJ/mol; ΔE = -268 kJ/mol  ([3+2] cycloaddition)
  OB(O)/C=C1\COOO1   barrier 31 kJ/mol; ΔE = -287 kJ/mol  ([3+2] cycloaddition)